Computed reactions, easiest found (gas phase, electronic energies; products apart; closed-shell steps only; machine-learned potential)

product, reaction energy, barrier (kcal/mol)

Reactions of C1=CC(c2cccs2)OOC1
O=C/C=C\C(O)c1cccs1	-54 ± 1	45 ± 2
O=C(/C=C\CO)c1cccs1	-62 ± 1	50 ± 1


Reactions of C1=C[C@H]([C@@H]2CO2)OOC1
O=C/C=C\[C@@H](O)[C@@H]1CO1	-55 ± 1	44 ± 2
CC(=O)C1C=CCOO1	-29 ± 1	61 ± 2


Reactions of OCC1C=CCOO1
O=C/C=C\C(O)CO	-55 ± 1	44 ± 2
C1=COOCC1.C=O	22 ± 1	52 ± 1
O=CC/C=C(\O)CO	-58 ± 1	54 ± 1


Reactions of CCC1C=CCOO1
CCC(O)/C=C\C=O	-52 ± 1	44 ± 2
CC/C(O)=C/CC=O	-61 ± 1	53 ± 1
CCC(=O)C/C=C\O	-65 ± 1	58 ± 1
C1=COOCC1.C=C	28 ± 1	66 ± 1
C/C=C/C=C\COO	13 ± 1	73 ± 1


Reactions of NCC1C=CCOO1
NCC(=O)/C=C\CO	-58 ± 1	44 ± 2
NCC(O)/C=C\C=O	-53 ± 1	45 ± 2
NC/C(O)=C/CC=O	-58 ± 1	55 ± 1
C1=COOCC1.C=N	24 ± 1	57 ± 1
NCC(=O)C/C=C\O	-64 ± 1	57 ± 1
NCC(C=O)/C=C\O	-55 ± 1	58 ± 1
N/C=C/C=C\COO	9 ± 1	73 ± 1


Reactions of C1=CC(Cc2ccccc2)OOC1
O=C/C=C\C(O)Cc1ccccc1	-55 ± 1	45 ± 2
O=CC/C=C(\O)Cc1ccccc1	-60 ± 1	54 ± 1